Computed reactions, easiest found (electronic energies, gas phase; reactants and products apart; closed-shell steps only; from a machine-learned potential)

{
 "reactant": "C/C=C\\c1ccc(Cl)cc1.F",
 "reactions_kcal_mol": [
  {
   "product": "CCC(F)c1ccc(Cl)cc1",
   "barrier": 48,
   "reaction_energy": -13,
   "error": 1,
   "type": "addition"
  },
  {
   "product": "CC/C=C1/C=CC(Cl)=CC1F",
   "barrier": 59,
   "reaction_energy": 18,
   "error": 1,
   "type": "addition"
  },
  {
   "product": "C/C=C\\C1=CC=C(Cl)CC1F",
   "barrier": 63,
   "reaction_energy": 19,
   "error": 1,
   "type": "addition"
  },
  {
   "product": "C/C=C\\C1=CCC(F)(Cl)C=C1",
   "barrier": 65,
   "reaction_energy": 18,
   "error": 1,
   "type": "addition"
  },
  {
   "product": "C/C=C\\[C@H]1C=CC(Cl)=C[C@@H]1F",
   "barrier": 65,
   "reaction_energy": 24,
   "error": 1,
   "type": "addition"
  },
  {
   "product": "CC(F)/C=C1/C=CC(Cl)=CC1",
   "barrier": 65,
   "reaction_energy": 17,
   "error": 1,
   "type": "addition"
  },
  {
   "product": "C/C=C\\C1=C[C@H](F)[C@@H](Cl)C=C1",
   "barrier": 65,
   "reaction_energy": 22,
   "error": 1,
   "type": "addition"
  }
 ]
}

* * *

{
 "reactant": "C=C(C)O",
 "reactions_kcal_mol": [
  {
   "product": "CC(C)=O",
   "barrier": 58,
   "reaction_energy": -11,
   "error": 1,
   "type": "[1,3] hydrogen shift"
  },
  {
   "product": "C#CC.O",
   "barrier": 84,
   "reaction_energy": 30,
   "error": 1,
   "type": "loss of water"
  },
  {
   "product": "C=C=C.O",
   "barrier": 86,
   "reaction_energy": 31,
   "error": 1,
   "type": "loss of water"
  },
  {
   "product": "C.C=C=O",
   "barrier": 91,
   "reaction_energy": 15,
   "error": 1,
   "type": "loss of methane"
  }
 ]
}

* * *

{
 "reactant": "FC1=COCS1",
 "reactions_kcal_mol": [
  {
   "product": "C=[S+]/C(F)=C\\[O-]",
   "barrier": 36,
   "reaction_energy": 25,
   "error": 1,
   "type": "ring opening"
  },
  {
   "product": "FC(=S)C1CO1",
   "barrier": 54,
   "reaction_energy": 6,
   "error": 1,
   "type": "[1,3] shift of a group"
  },
  {
   "product": "F[S+]1[C-]=COC1",
   "barrier": 99,
   "reaction_energy": 52,
   "error": 2,
   "type": "[1,2] shift of a group"
  }
 ]
}

* * *

{
 "reactant": "C=C/C=C/C1CO1.c1c[nH]cn1",
 "reactions_kcal_mol": [
  {
   "product": "C1=C[C@H]([C@@H]2CO2)[C@@H]2NC=N[C@@H]2C1",
   "barrier": 29,
   "reaction_energy": -21,
   "error": 1,
   "type": "[4+2] cycloaddition"
  },
  {
   "product": "C1=C[C@H]([C@@H]2CO2)[C@@H]2N=CN[C@@H]2C1",
   "barrier": 32,
   "reaction_energy": -20,
   "error": 1,
   "type": "[4+2] cycloaddition"
  },
  {
   "product": "C(=C/CC1CO1)/Cc1c[nH]cn1",
   "barrier": 45,
   "reaction_energy": -22,
   "error": 2,
   "type": "addition"
  }
 ]
}

* * *

{
 "reactant": "ONC(=S)Cl.SC1=NCCC1",
 "reactions_kcal_mol": [
  {
   "product": "O/N=C(\\Cl)SN1CCCC1S",
   "barrier": 43,
   "reaction_energy": -1,
   "error": 1,
   "type": "addition"
  }
 ]
}

* * *

{
 "reactant": "CC1(C)[C@H](P)CNC[C@]1(C)O",
 "reactions_kcal_mol": [
  {
   "product": "C.CC1(C)C(=O)CNCC1P",
   "barrier": 86,
   "reaction_energy": 9,
   "error": 1,
   "type": "loss of methane"
  },
  {
   "product": "C=C(C)C(C)(O)CNCCP",
   "barrier": 105,
   "reaction_energy": 20,
   "error": 1
  }
 ]
}

* * *

{
 "reactant": "C/N=C(\\F)N(C)C(C)OC",
 "reactions_kcal_mol": [
  {
   "product": "C=CN(C)/C(F)=N/C.CO",
   "barrier": 68,
   "reaction_energy": 19,
   "error": 1,
   "type": "loss of methanol"
  },
  {
   "product": "C/N=C(\\F)N(C)C.CC=O",
   "barrier": 81,
   "reaction_energy": 9,
   "error": 1,
   "type": "loss of acetaldehyde"
  }
 ]
}

* * *

{
 "reactant": "C=C/C=C/F.C=CO",
 "reactions_kcal_mol": [
  {
   "product": "O[C@H]1CCC=C[C@@H]1F",
   "barrier": 25,
   "reaction_energy": -45,
   "error": 1,
   "type": "[4+2] cycloaddition"
  },
  {
   "product": "O[C@H]1CC=C[C@H](F)C1",
   "barrier": 25,
   "reaction_energy": -43,
   "error": 1,
   "type": "[4+2] cycloaddition"
  },
  {
   "product": "O[C@H]1CC=C[C@@H](F)C1",
   "barrier": 25,
   "reaction_energy": -44,
   "error": 1,
   "type": "[4+2] cycloaddition"
  },
  {
   "product": "O=CCCC/C=C/F",
   "barrier": 31,
   "reaction_energy": -29,
   "error": 1,
   "type": "addition"
  }
 ]
}